Computed barriers and reaction energies (electronic energies, gas phase; products apart; closed-shell steps only; from a machine-learned potential)

CN=[C:1]=C(F)[CH2:2][F:3]>>C/N=[C:1](/C(F)=[CH2:2])[F:3]
broken C2–F3; formed C1–F3
energy change -102 ± 2 kJ/mol, barrier 179 ± 2 kJ/mol

FCC(F)=[C:2]=N[CH3:1]>>FC/C(F)=[CH:2]\N=[CH2:1]
broken C1–H3; formed C2–H3
energy change -60 ± 2 kJ/mol, barrier 300 ± 2 kJ/mol

CN=C=[C:1]([F:2])[CH2:3]F>>CN=C=[C:1]=[CH:3]F.[FH:2]
broken C1–F2, C3–H4; formed F2–H4
energy change 69 ± 2 kJ/mol, barrier 320 ± 2 kJ/mol

FC[C:2](=C=N[CH3:1])[F:3]>>FC[C:2]#CN=[CH2:1].[FH:3]
broken C1–H4, C2–F3; formed F3–H4
energy change 66 ± 2 kJ/mol, barrier 344 ± 3 kJ/mol

CS(=O)(=O)[C@H]1CC[C@H:2]([F:3])[CH2:1]1>>CS(=O)(=O)C1CC[CH:2]=[CH:1]1.[FH:3]
broken C1–H4, C2–F3; formed F3–H4
energy change 61 ± 3 kJ/mol, barrier 244 ± 3 kJ/mol

O=S([C@H]1CC[C@H](F)C1)([CH3:1])=[O:2]>>O=S(C1CCC(F)C1)(=[CH2:1])[OH:2]
broken C1–H3; formed O2–H3
energy change 192 ± 3 kJ/mol, barrier 264 ± 3 kJ/mol

CS(=O)([C@H:1]1CC[C@H](F)C1)=[O:2]>>CS(=O)(=[C:1]1CCC(F)C1)[OH:2]
broken C1–H3; formed O2–H3
energy change 221 ± 3 kJ/mol, barrier 286 ± 3 kJ/mol

CS(=O)([C@@H:3]1C[C@@H](F)[CH2:1][CH2:2]1)=[O:4]>>CS(=O)(=[CH:3]CC(F)[CH:1]=[CH2:2])[OH:4]
broken C1–H5, C2–C3; formed O4–H5
energy change 269 ± 3 kJ/mol, barrier 409 ± 3 kJ/mol

CS(=O)([C@H:1]1CC[C@H:3](F)[CH2:2]1)=[O:4]>>CS(=O)(=[CH:1]CC[C:3](F)=[CH2:2])[OH:4]
broken C1–C2, C3–H5; formed O4–H5
energy change 265 ± 3 kJ/mol, barrier 465 ± 3 kJ/mol

CC[N:1](C(N)=[O:4])[O:2][CH2:3]NN>>CC/[N:1]=C(\N)[OH:4].NN[CH:3]=[O:2]
broken N1–O2, C3–H5; formed O4–H5
energy change -115 ± 3 kJ/mol, barrier 229 ± 3 kJ/mol

CCN(OCNN)C([NH2:1])=[O:2]>>CCN(OCNN)C(=[NH:1])[OH:2]
broken N1–H3; formed O2–H3
energy change 71 ± 3 kJ/mol, barrier 239 ± 3 kJ/mol

C[CH2:1][N:2](C(N)=O)[O:3]CNN>>C/[CH:1]=[N:2]/C(N)=O.NNC[OH:3]
broken C1–H4, N2–O3; formed O3–H4
energy change -80 ± 3 kJ/mol, barrier 251 ± 3 kJ/mol

CCN(O[CH2:1]N[NH2:2])C(N)=O>>CCN(O[CH-:1]N[NH3+:2])C(N)=O
broken C1–H3; formed N2–H3
energy change 265 ± 3 kJ/mol, barrier 276 ± 3 kJ/mol

NNCO[N:3](C(N)=O)[CH2:2][CH3:1]>>NNCO[NH:3]C(N)=O.[CH2:1]=[CH2:2]
broken C1–H4, C2–N3; formed N3–H4
energy change 110 ± 3 kJ/mol, barrier 365 ± 3 kJ/mol

C/[CH:4]=[C:3](\N)C[CH:2]=C=[CH2:1]>>C[CH2:4][C@@:3]1(N)C[C@H:2]1C#[CH:1]
broken C1–H5; formed C2–C3, C4–H5
energy change 40 ± 2 kJ/mol, barrier 202 ± 2 kJ/mol

C=[C:1]=[CH:2]C/C([NH2:3])=[CH:4]/C>>C=[CH:1][C@@H:2]1CC(=[NH:3])[C@@H:4]1C
broken N3–H5; formed C1–H5, C2–C4
energy change -42 ± 2 kJ/mol, barrier 204 ± 2 kJ/mol

CNC(=[C:1]=O)[CH:2](N)[NH2:3]>>CN/C([C:1](=O)[NH2:3])=[CH:2]\N
broken C2–N3; formed C1–N3
energy change -144 ± 2 kJ/mol, barrier 79 ± 2 kJ/mol

CNC(=C=O)[CH:1]([NH2:2])[NH2:3]>>CNC(=C=O)[CH:1]=[NH:3].[NH3:2]
broken C1–N2, N3–H4; formed N2–H4
energy change 33 ± 2 kJ/mol, barrier 228 ± 2 kJ/mol

C[SiH]([CH2:1]C)[C:2](F)=[C:3]=O>>C[Si@@H]1[C@H:1](C)[C@:2]1(F)[CH:3]=O
broken C1–H4; formed C1–C2, C3–H4
energy change 35 ± 2 kJ/mol, barrier 235 ± 9 kJ/mol

CC[SiH:1](C)[C:2](=C=O)[F:3]>>CC[Si:1](C)([CH:2]=C=O)[F:3]
broken Si1–H4, C2–F3; formed Si1–F3, C2–H4
energy change -319 ± 2 kJ/mol, barrier 258 ± 9 kJ/mol

CC[SiH]([CH3:1])[C:2](F)=[C:3]=O>>CC[Si@H]1[CH2:1][C:3](=O)[C@H:2]1F
broken C1–H4; formed C1–C3, C2–H4
energy change -21 ± 2 kJ/mol, barrier 283 ± 2 kJ/mol

C[SiH](C[CH3:1])C(F)=[C:2]=[O:3]>>C[SiH]1C[CH2:1][C:2]([OH:3])=C1F
broken C1–H4; formed C1–C2, O3–H4
energy change -88 ± 2 kJ/mol, barrier 300 ± 2 kJ/mol

CC(=[O:1])[N:2]1C[C@@H](C)[C@@H:3]1[CH3:4]>>C/C([OH:1])=[N:2]/CC(C)[CH:3]=[CH2:4]
broken N2–C3, C4–H5; formed O1–H5
energy change 44 ± 3 kJ/mol, barrier 222 ± 3 kJ/mol

CC(=O)[N:1]1C[C@@H](C)[C@@H:2]1[CH3:3]>>CC(=O)[NH:1]CC(C)[CH:2]=[CH2:3]
broken N1–C2, C3–H4; formed N1–H4
energy change -20 ± 3 kJ/mol, barrier 301 ± 3 kJ/mol

CC(=O)[N:1]1[CH2:2][C@@H:3](C)[C@@H:4]1C>>C/[CH:3]=[CH:4]/C.CC(=O)[N:1]=[CH2:2]
broken N1–C4, C2–C3
energy change 114 ± 3 kJ/mol, barrier 304 ± 9 kJ/mol

[SiH3][C@@H]1C[C@H](C[CH:2]=[CH2:3])C[CH2:1]1>>[SiH3][C@@H]1C[C@H]2C[C@@H:1]1[CH2:3][CH2:2]C2
broken C1–H4; formed C1–C3, C2–H4
energy change -80 ± 3 kJ/mol, barrier 432 ± 3 kJ/mol

[SiH3][C@H]1CC[C@@H](C[CH:2]=[CH2:3])[CH2:1]1>>[SiH3][C@H]1CC[C@H]2C[CH2:2][CH2:3][C@@H:1]21
broken C1–H4; formed C1–C3, C2–H4
energy change -43 ± 3 kJ/mol, barrier 471 ± 3 kJ/mol